Computed reactions, easiest found (gas phase, electronic energies; reactants and products apart; closed-shell steps only)

Start: CCN(C)C(C)(C)C

| product | barrier (kJ/mol) | reaction energy (kJ/mol) | kind |
|---|---|---|---|
| C=C.CNC(C)(C)C | 274 ± 2 | 78 ± 2 | loss of ethylene |
| C=C(C)C.CCNC | 277 ± 2 | 68 ± 2 |  |

Start: CC[C@H]([C@H](C)O)[C@H](N)OC#N

| product | barrier (kJ/mol) | reaction energy (kJ/mol) | kind |
|---|---|---|---|
| CC/C(=C\N)C(C)O.N=C=O | 70 ± 3 | -22 ± 3 | loss of isocyanic acid |
| CC=O.CCCC(N)OC#N | 387 ± 3 | 55 ± 3 | loss of acetaldehyde |

Start: CCOPO/C(C)=N\C

| product | barrier (kJ/mol) | reaction energy (kJ/mol) | kind |
|---|---|---|---|
| C=C=NC.CCOPO | 218 ± 3 | 134 ± 3 |  |
| C=NC(C)=O.CCOP | 225 ± 3 | 146 ± 3 |  |
| C=C(NC)OPOCC | 277 ± 3 | 42 ± 3 | [1,3] hydrogen shift |
| C/N=C(/C)OPO.C=C | 280 ± 3 | 78 ± 3 | loss of ethylene |
| C/N=C(/C)OP.CC=O | 289 ± 3 | 140 ± 3 | loss of acetaldehyde |

Start: C/C(O)=C/c1ccco1

| product | barrier (kJ/mol) | reaction energy (kJ/mol) | kind |
|---|---|---|---|
| CC(=O)/C=C1\CC=CO1 | 129 ± 2 | 30 ± 2 | [1,5] hydrogen shift |
| C.O=C=Cc1ccco1 | 396 ± 2 | 92 ± 2 | loss of methane |

Start: O=C(O)C/C=C(\O)CCl

| product | barrier (kJ/mol) | reaction energy (kJ/mol) | kind |
|---|---|---|---|
| O=C(CCl)C1CC1(O)O | 135 ± 3 | 115 ± 3 |  |
| OC1(O)CC=C(CCl)O1 | 179 ± 3 | 43 ± 3 |  |
| O=C(O)CCC(=O)CCl | 192 ± 3 | -31 ± 3 |  |
| O.O=C1CC=C(CCl)O1 | 201 ± 3 | 47 ± 3 | loss of water |
| C=CC(O)CCl.O=C=O | 229 ± 3 | 9 ± 3 | loss of carbon dioxide |

Start: C[C@H](O)[C@@H](C[SiH3])P(C)C

| product | barrier (kJ/mol) | reaction energy (kJ/mol) | kind |
|---|---|---|---|
| C[C@@H]1O[SiH2]C[C@H]1P(C)C.[H][H] | 166 ± 3 | -52 ± 3 | loss of hydrogen |
| C/C=C(/C[SiH3])P(C)C.O | 286 ± 3 | 49 ± 3 | loss of water |
| CC(O)/C=C/[SiH3].CPC | 293 ± 3 | 109 ± 3 |  |
| CCC(C[SiH2]O)P(C)C | 311 ± 3 | -162 ± 3 |  |
| C.CP(C)C(C=O)C[SiH3] | 370 ± 3 | 38 ± 3 | loss of methane |
| CC(=O)CC[SiH3].CPC | 372 ± 3 | 47 ± 3 |  |
| CC=O.CP(C)CC[SiH3] | 372 ± 3 | 54 ± 3 | loss of acetaldehyde |

Start: C=NNPNC.O=C=CC1=NNN1

| product | barrier (kJ/mol) | reaction energy (kJ/mol) | kind |
|---|---|---|---|
| C=[N+](NPNC)/C([O-])=C\C1=NNN1 | 21 ± 4 | -25 ± 4 | addition |
| C=NNP(NC)O/C=C/C1=NNN1 | 84 ± 4 | -139 ± 4 | addition |

Start: CNC(N)(O)OF

| product | barrier (kJ/mol) | reaction energy (kJ/mol) | kind |
|---|---|---|---|
| CNC(N)=O.OF | 74 ± 2 | -23 ± 2 |  |
| C/N=C(/N)O.OF | 110 ± 2 | 51 ± 2 |  |
| CNC(=O)OF.N | 160 ± 2 | -12 ± 2 | loss of ammonia |